Computed barriers for different R in [R]c1ccccc1 with ozone ([3+2] cycloaddition) (gas phase, electronic energies; relative to separate molecules; lowest routes found; from a machine-learned potential, ±2 kJ/mol)

R = isopropyl: CC(C)c1ccccc1.O=[O+][O-] → CC(C)C1=CC=C[C@H]2OOO[C@@H]12

barrier, reaction energy (kJ/mol)
vinyl: 61, -104
carboxymethyl: 59, -101
difluoromethyl: 51, -94
methoxy: 49, -100
isopropyl: 51, -96